Isomers by computed energy, kcal/mol (electronic energies, gas phase; best shapes found; ±0.6 kcal/mol)

C=C1C(Cl)=C=C(C)N=C1N  0.0
C=C1C(N)=NC(C)=C1[C]Cl  5.1
C=C=C(N)/N=C(/C)C#CCl  28.1

O=C[C@H]1NC(=O)[C@@H]1Br  0.0
O=C[C@H]1N=C(Br)[C@H]1O  24.5
N=C(Br)[C@H]1O[C@@H]1C=O  26.7
O=C/C=[NH+]\C(Br)=C\[O-]  32.8
O=C[C@H]1N[C@@]2(Br)O[C@@H]12  46.2
O/C=C1/N[C@@]2(Br)O[C@@H]12  57.4

C=C(C)[SiH](C)OC  0.0
C=C(C)C[SiH2]OC  10.2
CC1(C)COC[SiH2]1  32.3
C=C(C)[SiH2]COC  48.1

C=C(C)C(C)(Br)CC  0.0
C/C=C(\C)CC(C)Br  1.3
C=C(Br)C(C)(C)CC  2.8
CC[C@]1(C)C[C@@]1(C)Br  9.2

CCC(C)(C=O)NC  0.0
CCC(C)(C=N)OC  8.0
C/C=C(/C)C(N)OC  8.4
C=C(CC)C(N)OC  9.0
CC[C@]1(C)N[C@H]1OC  19.1

C=C/C(CC(C)N)=N\O  0.0
C[C@H](N)CC1=NO[C@H]1C  9.3
C/C=C(\CC(C)N)N=O  12.2